Computed barriers and reaction energies (gas phase, no zero-point energy; relative to separate molecules; machine-learned potential)

CCC1OC[PH:3]1.C[C:1]1(N)N=[CH:2]1 → CCC1OC[P:3]1[CH2:2]/N=[C:1](\C)N (two become one): broken C1–C2, P3–H4; formed C2–P3, C2–H4; activation energy 39 ± 2 kcal/mol; energy change -52 ± 1 kcal/mol